Computed reactions and their energies (electronic energies, gas phase; relative to separate molecules; ±0.04 eV)

CC[C:1]1=[CH:2]SS1.CS/[CH:3]=C(\Cl)[CH3:4]>>CC[C@:1]1([C@@H:3](SC)C(Cl)=[CH2:4])SS[CH2:2]1
broken C4-H5; formed C1-C3, C2-H5
reaction energy -0.58 eV

CS/[CH:2]=[C:3](/C)Cl.C[CH2:1]C1=CSS1>>CS[CH2:2][C@:3](C)(Cl)[C@H:1](C)C1=CSS1
broken C1-H4; formed C1-C3, H4-C2
reaction energy -1.07 eV